[R]C(Cl)CCC[O-]: calculated barriers against R (gas phase, no zero-point energy; products in contact; closed-shell steps only; lowest routes found; ±0.7 kcal/mol)

R = 4-cyanophenyl: N#Cc1ccc(C(Cl)CCC[O-])cc1 → C1COC1.N#Cc1ccc([CH-]Cl)cc1

| R | barrier (kcal/mol) | reaction energy (kcal/mol) |
|---|---|---|
| carboxy | 41 | +20 |
| cyano | 50 | +32 |
| 4-cyanophenyl | 53 | +27 |
| trifluoromethyl | 54 | +38 |
| 2-thienyl | 56 | +39 |
| phenyl | 57 | +39 |
| dimethylphosphino | 57 | +42 |
| 4-aminophenyl | 59 | +44 |
| acetoxy | 61 | +48 |
| carboxymethyl | 67 | +54 |